Isomers by computed energy, kcal/mol (electronic energies, gas phase; best shapes found)

C=C=C(C)N(NC)C(C)=N < C=C=C(C)N(NC)C(=C)N < C=C/C(C)=[N+](/NC)C(=C)[NH-]
0.0, 9.4 ± 0.7, 19.3 ± 0.7

CC(=O)[C@]1(C)[C@H](C)[C@@]1(C)F < C=C(F)C(C)/C(C)=C(/C)O < C=CC(C)(F)/C(C)=C(/C)O
0.0, 5.0 ± 0.7, 6.0 ± 0.7

C=CCC(=O)C(=C)O < C=CCC1OCC1=O < C[C@H]1C[C@@]12OCC2=O < C=CCC1=C(O)CO1 < C[C@H]1C[C@]12OC=C2O < C[C@H]1C[C@@]12OC=C2O
0.0, 19.4 ± 0.3, 23.7 ± 0.3, 36.4 ± 0.3, 46.2 ± 0.3, 46.3 ± 0.3

C#CCC(N)(O)CS(C)(=O)=O < CS(=O)CC(N)(O)C=C=CO < C#CCC(N)(O)C=S(C)(=O)O
0.0, 14.6 ± 0.8, 46.3 ± 0.8

C=C(CN)C(=N)NCC < CCN1CC(CN)C1=N < CCNC1=NC1(C)CN < CCN1C(=N)C1(C)CN
0.0, 7.4 ± 0.6, 22.2 ± 0.6, 28.0 ± 0.6

CO[C@H]1CCCC[C@@H]1N < CCCCC(C=N)OC < COCCCCCC=N
0.0, 18.6 ± 0.6, 20.1 ± 0.6